Computed reactions, easiest found (gas phase, electronic energies; products apart; from a machine-learned potential, ±0.6 kcal/mol)

**CSn1ccc(=O)cc1**

| product | reaction energy (kcal/mol) | barrier (kcal/mol) |
|---|---|---|
| C=S.O=C1C=CN=CC1 | +33.2 | 54.7 |
| C=S.O=c1cc[nH]cc1 | +15.8 | 70.3 |
| C#C.CS/N=C/C=C=O | +73.1 | 93.7 |